Isomers by computed energy, kcal/mol (gas phase, no zero-point energy; best shapes found; machine-learned potential, ±0.6 kcal/mol)

| isomer | energy |
|---|---|
| O=C=C1O[C@H](C=O)C(=O)[C@H]1Cl | 0.0 |
| O=C1OCC2OC1=C(Cl)C2=O | 2.8 |
| O=C1OCC2OC2=C(Cl)C1=O | 11.9 |
| O=C1OCc2oc1c(Cl)c2O | 52.2 |

| isomer | energy |
|---|---|
| FC(S)C(=S)Cl | 0.0 |
| F[C@]1(Cl)S[C@H]1S | 4.8 |
| FC(S)(Cl)C=S | 5.1 |